Calculated reaction energies (gas phase, electronic energies; products apart)

From CC/C(CO)=N/C=N
→ CCC(=C/O)/N=C\N: ΔE = -0.16 ± 0.02 eV  ([1,5] hydrogen shift)
→ C#N.CCC(=N)CO: ΔE = 0.42 ± 0.02 eV  (loss of hydrogen cyanide)
→ CCC1(NC=N)CO1: ΔE = 0.47 ± 0.02 eV
→ C/C=C(\CO)NC=N: ΔE = 0.07 ± 0.02 eV  ([1,3] hydrogen shift)
→ C=C(CC)N=C=N.O: ΔE = 0.37 ± 0.02 eV  (loss of water)

---

From OCC(F)N([SiH3])CO
→ F[SiH3].OC/C=N/CO: ΔE = -0.35 ± 0.02 eV
→ OCN1[SiH2]OCC1F.[H][H]: ΔE = -0.64 ± 0.02 eV  (loss of hydrogen)
→ C=O.OCC(F)N[SiH3]: ΔE = 0.59 ± 0.02 eV  (loss of formaldehyde)
→ F.OC/C=[N+](\[SiH2-])CO: ΔE = 2.05 ± 0.02 eV  (loss of hydrogen fluoride)
→ C=C(F)N([SiH3])CO.O: ΔE = 0.43 ± 0.02 eV  (loss of water)

---

From CP1CN=C(C(C)(C)F)C=N1
→ CP1C=NC(C(C)(C)F)=CN1: ΔE = -0.27 ± 0.03 eV  ([1,5] hydrogen shift)
→ C=N/C(=C\N=P\C)C(C)(C)F: ΔE = 1.04 ± 0.03 eV  (ring opening)
→ C=PC/N=C(\C=N)C(C)(C)F: ΔE = 1.43 ± 0.03 eV
→ CN1CP=NC=C1C(C)(C)F: ΔE = 0.54 ± 0.03 eV  ([1,5] shift of a group)
→ C=NC(/C=N\P=C)C(C)(C)F: ΔE = 1.24 ± 0.03 eV
→ CP1=CNC(C(C)(C)F)=CN=1: ΔE = 0.62 ± 0.04 eV  ([1,6] hydrogen shift)
→ CC(C)=C1[N-]CP(C)#[N+]C1F: ΔE = 1.97 ± 0.09 eV  ([1,3] shift of a group)
→ [C-]#[N+]P(C)C/N=C/C(C)(C)F: ΔE = 0.63 ± 0.03 eV